Isomers by computed energy, kJ/mol (gas phase, no zero-point energy; best shapes found; ±1.3 kJ/mol)

CO/C=C(/CO)OC  0
COCC1(OC)CO1  35
CO[C@@H]1C(O)[C@H]1OC  49